Computed barriers and reaction energies (gas phase, electronic energies; products apart; closed-shell steps only; from a machine-learned potential)

reactant: COC(=O)C(C=[N+:1](C)[CH3:2])C[NH2:3]
product: COC(=O)C(/C=[N:1]/C)C[NH2+:3][CH3:2]
bonds: broken N1–C2; formed C2–N3
reaction energy: -8 ± 3 kJ/mol
barrier: 283 ± 3 kJ/mol

reactant: COC(=O)C(CN)[CH:1]=[N+](C)[CH3:2]
product: COC(=O)C(CN)[CH2:1][N+](C)=[CH2:2]
bonds: broken C2–H3; formed C1–H3
reaction energy: +11 ± 3 kJ/mol
barrier: 361 ± 3 kJ/mol


reactant: CSC(C)(C)[CH2:1][CH:2](N)[Cl:3]
product: CSC(C)(C)/[CH:1]=[CH:2]\N.[ClH:3]
bonds: broken C1–H4, C2–Cl3; formed Cl3–H4
reaction energy: +70 ± 3 kJ/mol
barrier: 126 ± 3 kJ/mol

reactant: C[S:1][C:2](C)(C)[CH2:3]C(N)Cl
product: C[C:2](C)=[CH:3]C(N)Cl.C[SH:1]
bonds: broken S1–C2, C3–H4; formed S1–H4
reaction energy: +94 ± 3 kJ/mol
barrier: 292 ± 3 kJ/mol

reactant: CSC(C)(C)[CH2:1][CH:2]([NH2:3])[Cl:4]
product: CSC(C)(C)/[CH:1]=[CH:2]/[NH2:3].[ClH:4]
bonds: broken C1–H5, C2–Cl4, N3–H6; formed N3–H5, Cl4–H6
reaction energy: +82 ± 3 kJ/mol
barrier: 306 ± 3 kJ/mol

reactant: C[S:1][C:2](C)(C)[CH2:3][CH:4](N)Cl
product: C[S:1][CH2:3][C:2](C)(C)[CH:4](N)Cl
bonds: broken S1–C2, C3–C4; formed S1–C3, C2–C4
reaction energy: 0 ± 3 kJ/mol
barrier: 399 ± 9 kJ/mol


reactant: C[C@@H]1[C@@]2(CCl)CO[C@@H:2]([CH2:1]1)[S:3]2
product: C[C@@H]1[C@](CCl)([SH:3])CO[CH:2]=[CH:1]1
bonds: broken C1–H4, C2–S3; formed S3–H4
reaction energy: +43 ± 3 kJ/mol
barrier: 200 ± 3 kJ/mol

reactant: C[C@@H]1[C@@]2(CCl)C[O:3][C@H:2](S2)[CH2:1]1
product: C[C@@H]1[C@@](CCl)(C[OH:3])S[CH:2]=[CH:1]1
bonds: broken C1–H4, C2–O3; formed O3–H4
reaction energy: +24 ± 3 kJ/mol
barrier: 271 ± 3 kJ/mol

reactant: C[C@H]1C[C@@H]2O[CH2:1][C@@:2]1(CCl)[S:3]2
product: C[C@H]1C[C@@H]([SH:3])O[CH:1]=[C:2]1CCl
bonds: broken C1–H4, C2–S3; formed S3–H4
reaction energy: +33 ± 3 kJ/mol
barrier: 282 ± 9 kJ/mol

reactant: ClC[C@@:3]12CO[C@@H](C[C@@H:2]1[CH3:1])[S:4]2
product: ClC[C-:3]1COC(C[CH:2]=[CH2:1])[SH+:4]1
bonds: broken C1–H5, C2–C3; formed S4–H5
reaction energy: +307 ± 3 kJ/mol
barrier: 390 ± 3 kJ/mol

reactant: C[C@H]1C[C@@H]2O[CH2:1][C@@:2]1([CH2:3]Cl)S2
product: C[C@H]1C[C@H](O[CH3:1])S/[C:2]1=[CH:3]/Cl
bonds: broken C1–C2, C3–H4; formed C1–H4
reaction energy: +54 ± 3 kJ/mol
barrier: 466 ± 3 kJ/mol


reactant: F[C:4]#C[C@@:3]12CS[C@:2]1([CH3:1])[SiH2]2
product: F[CH:4]=C=[C:3]1CS[C:2](=[CH2:1])[SiH2]1
bonds: broken C1–H5, C2–C3; formed C4–H5
reaction energy: -185 ± 3 kJ/mol
barrier: 84 ± 3 kJ/mol

reactant: C[C@@:1]12[SiH2:2][C@:3]1(C#CF)C[S:4]2
product: C[C:1]1=[C:3](C#CF)C[S:4][SiH2:2]1
bonds: broken C1–S4, Si2–C3; formed Si2–S4
reaction energy: -222 ± 3 kJ/mol
barrier: 155 ± 3 kJ/mol

reactant: C[C@@]12[SiH2:1][C@:2]1(C#[C:3]F)C[S:4]2
product: CC12[SiH-:1][S+:4]1C[C:2]2=C=[CH:3]F
bonds: broken Si1–C2, Si1–H5; formed Si1–S4, C3–H5
reaction energy: -77 ± 3 kJ/mol
barrier: 161 ± 3 kJ/mol


reactant: C/C(=[N:1]\C)[C@@H:2]1C[C@H:3]1S
product: CC1=[CH:2]C[CH:3](S)[N:1]1C
bonds: broken C2–C3; formed N1–C3
reaction energy: -72 ± 2 kJ/mol
barrier: 213 ± 9 kJ/mol

reactant: C/N=C(\C)[C@@H:1]1C[C@H:2]1[SH:3]
product: C/N=C(\C)[CH2:1]C[CH:2]=[S:3]
bonds: broken C1–C2, S3–H4; formed C1–H4
reaction energy: -27 ± 2 kJ/mol
barrier: 239 ± 2 kJ/mol

reactant: C/N=C(\C)[C@@H]1[CH2:1][C@H:2]1[SH:3]
product: C/N=C(\C)C([CH3:1])[CH:2]=[S:3]
bonds: broken C1–C2, S3–H4; formed C1–H4
reaction energy: -28 ± 2 kJ/mol
barrier: 247 ± 2 kJ/mol

reactant: C/C(=[N:1]\C)[C@@H:2]1C[C@H]1S
product: C/C([NH:1]C)=[C:2]1/CC1S
bonds: broken C2–H3; formed N1–H3
reaction energy: +54 ± 2 kJ/mol
barrier: 275 ± 2 kJ/mol


reactant: CC([SH:1])/[CH:2]=[C:3]1/CO1
product: C[C@H]1[S:1][C@@H:2]1[C@H:3]1CO1
bonds: broken S1–H4; formed S1–C2, C3–H4
reaction energy: -50 ± 2 kJ/mol
barrier: 264 ± 9 kJ/mol

reactant: C[CH:1](S)/C=[C:2]1/C[O:3]1
product: C[C:1]1(S)C=[C:2]1C[OH:3]
bonds: broken C1–H4, C2–O3; formed C1–C2, O3–H4
reaction energy: +44 ± 2 kJ/mol
barrier: 322 ± 2 kJ/mol


reactant: OC1(C(=[NH:1])[OH:2])CC1
product: OC1(C([NH2:1])=[O:2])CC1
bonds: broken O2–H3; formed N1–H3
reaction energy: -55 ± 2 kJ/mol
barrier: 143 ± 2 kJ/mol

reactant: N=C([OH:1])[C:2]1(O)C[CH2:3]1
product: N=C1[O:1][C:2]1(O)C[CH3:3]
bonds: broken O1–H4, C2–C3; formed O1–C2, C3–H4
reaction energy: +49 ± 2 kJ/mol
barrier: 232 ± 2 kJ/mol

reactant: N=C(O)[C:1]1([OH:2])C[CH2:3]1
product: N=C(O)[C:1](C[CH3:3])=[O:2]
bonds: broken C1–C3, O2–H4; formed C3–H4
reaction energy: -84 ± 2 kJ/mol
barrier: 298 ± 2 kJ/mol

reactant: N=C(O)[C:1]1([OH:2])C[CH2:3]1
product: N=C(O)[C:1]1=[CH:3]C1.[OH2:2]
bonds: broken C1–O2, C3–H4; formed O2–H4
reaction energy: +166 ± 2 kJ/mol
barrier: 361 ± 2 kJ/mol


reactant: CC(O)C1=[N:1][CH2:2]N=C1
product: CC(O)c1cn[cH:2][nH:1]1
bonds: broken C2–H3; formed N1–H3
reaction energy: -58 ± 2 kJ/mol
barrier: 161 ± 2 kJ/mol

reactant: C[CH:1](O)C1=[N:2]CN=C1
product: C/[C:1](O)=C1/C=NC[NH:2]1
bonds: broken C1–H3; formed N2–H3
reaction energy: +40 ± 2 kJ/mol
barrier: 336 ± 2 kJ/mol

reactant: CC(C1=NC[N:2]=[CH:3]1)[OH:1]
product: C[C@@H]1C2=NC[NH:2][C@H:3]2[O:1]1
bonds: broken O1–H4; formed O1–C3, N2–H4
reaction energy: +164 ± 2 kJ/mol
barrier: 423 ± 2 kJ/mol